Calculated reaction energies (gas phase, no zero-point energy; products apart; ±0.5 kcal/mol)

reactant: C[SiH2:1][C:2](=O)[CH:3]1C[O:4]1
product: C[SiH2:1][O:4]C[CH:3]=[C:2]=O
bonds: broken Si1-C2, C3-O4; formed Si1-O4
reaction energy: -37.4 kcal/mol

reactant: C[SiH2:1][C:2](=O)[CH:3]1CO1
product: C[SiH2:1][CH:3]1CO1.[O+]#[C-:2]
bonds: broken Si1-C2, C2-C3; formed Si1-C3
reaction energy: +1.2 kcal/mol

reactant: C[SiH2:1][C:2](C1CO1)=[O:3]
product: C[Si@@H:1]1[C@H:2]([C@H]2CO2)[O:3]1
bonds: broken Si1-H4; formed Si1-O3, C2-H4
reaction energy: -6.2 kcal/mol

reactant: C[SiH2][C:1](=O)[CH:2]1[CH2:3][O:4]1
product: C[SiH2][C:1](=O)[CH2:3][CH:2]=[O:4]
bonds: broken C1-C2, C3-O4; formed C1-C3
reaction energy: -20.6 kcal/mol

reactant: C[SiH2:1]C(C1CO1)=[O:2]
product: C/[SiH:1]=C(\C1CO1)[OH:2]
bonds: broken Si1-H3; formed O2-H3
reaction energy: +25.9 kcal/mol